Computed reactions and their energies (gas phase, electronic energies; reactants and products apart; closed-shell steps only; machine-learned potential, ±0.5 kcal/mol)

Start: CO/C(C)=C(\F)Br

| product | reaction energy (kcal/mol) | kind |
|---|---|---|
| CC(=O)C(C)(F)Br | -32.8 | [1,3] shift of a group |
| C=C=C(F)Br.CO | +34.0 | loss of methanol |

Start: CC1=C(Br)CP1.OON(O)C=S

| product | reaction energy (kcal/mol) | kind |
|---|---|---|
| CC1=PCC1(Br)SCN(O)OO | -19.2 | addition |
| C=C1PCC1(Br)SCN(O)OO | -10.6 | addition |
| C=C1PC[C@@]1(Br)[C@@H](S)N(O)OO | -6.8 | addition |

Start: C=CN/N=C(\NC)[SiH2]CCC

| product | reaction energy (kcal/mol) | kind |
|---|---|---|
| C/C=N/N=C(\NC)[SiH2]CCC | -8.9 | [1,3] hydrogen shift |
| C=CN/N=C(\[NH2+]C)[SiH-]CCC | +55.9 | [1,3] hydrogen shift |

Start: CC1=C=NCN1.NCCC(F)Br

| product | reaction energy (kcal/mol) | kind |
|---|---|---|
| C[C@@]1([C@H](N)C[C@H](F)Br)C=NCN1 | -69.4 | addition |
| C[C@@]1(C[C@@H](F)Br)NCN=C1CN | -70.8 |  |

Start: CC(=O)[C@@](C)(N)[C@H](C)CN

| product | reaction energy (kcal/mol) | kind |
|---|---|---|
| C=C(O)[C@@](C)(N)[C@H](C)CN | +12.2 | [1,3] hydrogen shift |
| C=N.CCC(C)(N)C(C)=O | +21.8 |  |

Start: CC(OCN)PO

| product | reaction energy (kcal/mol) | kind |
|---|---|---|
| C/C=P/O.NCO | +13.0 |  |
| C=N.CC(O)PO | +21.1 |  |
| C/C=P\O.NCO | +11.7 |  |
| CC=[PH](O)OCN | +1.2 | [1,2] shift of a group |
| CC(=O)PO.CN | +7.3 | loss of methylamine |
| C=CPO.NCO | +19.9 |  |
| CC(=P)OCN.O | +24.3 | loss of water |
| C.NCO/C=P\O | +16.8 | loss of methane |